Calculated reactions, lowest barriers found (electronic energies, gas phase; relative to separate molecules; products apart, ions in contact; closed-shell steps only; from a machine-learned potential)

product, barrier, reaction energy (kJ/mol)

C=C([SiH3])SC.CN=C1CPC1
C=NC1(CC([SiH3])SC)CPC1	126 ± 3	-72 ± 3
CSC([SiH3])CN(C)C1=CPC1	130 ± 3	-61 ± 3

---

C=C=C[C@@H](C=O)[C@@](C)(O)PC
C=C=C/C=C/O.CPC(C)=O	132 ± 3	58 ± 3
C=C(O)PC.C=C=C/C=C\O	204 ± 3	104 ± 3
C=C=C[C@H]1[C@@H](O)P(C)[C@]1(C)O	233 ± 9	11 ± 3
C=C=CC(C=O)C(=C)PC.O	294 ± 3	58 ± 3
C.C=C=CC(C=O)C(=O)PC	376 ± 3	35 ± 3

---

O[SiH2][C@@H](S)[C@H](Cl)CCl
Cl.O[SiH2]/C(S)=C\CCl	255 ± 2	78 ± 2
O[SiH2]SCC(Cl)CCl	270 ± 2	-56 ± 2
Cl.O[SiH2]C(S)/C=C\Cl	273 ± 2	86 ± 2
C=C(Cl)C(S)[SiH2]O.Cl	279 ± 2	77 ± 2
O=[SiH2].SCC(Cl)CCl	311 ± 2	193 ± 2
[O-][SiH2][Cl+]C(CS)CCl	314 ± 2	144 ± 2
O[SiH2]/C=C(/Cl)CCl.S	319 ± 2	91 ± 2
ClCCCl.O[SiH2]C=S	358 ± 2	115 ± 2

---

C[C@@H]1NCC[C@@]1(S)Cl
CC1NCCC1=S.Cl	171 ± 3	54 ± 2
CC1=C(S)CCN1.Cl	178 ± 2	43 ± 2
CC1NCC=C1S.Cl	185 ± 3	70 ± 2
CC1[NH2+]CC=C1S.[Cl-]	286 ± 2	101 ± 2
C=CC(S)(Cl)CCN	293 ± 2	68 ± 2
C[C@@]1(S)NCC[C@@H]1Cl	332 ± 3	-10 ± 2

---

OC#CP1CCCOO1
O=C=C=PCCCOO	150 ± 3	38 ± 3
C=CCOOP=C=CO	240 ± 3	65 ± 3
O=C=CP1CCCOO1	255 ± 3	-130 ± 3

---

CNCP(N)C(C)P
CNC[PH]1(N)PC1C	183 ± 2	122 ± 2
C.CNCP(N)C=P	363 ± 9	77 ± 2